[4+2] cycloaddition, calculated barrier and reaction energy (gas phase, no zero-point energy; relative to separate molecules; closed-shell steps only; from a machine-learned potential, ±0.03 eV)

barrier, reaction energy in eV
C1=CCC=C1.N#C/C=C/C1CC1 → C1=C[C@@H]2C[C@H]1C(/C=C/C1CC1)=N2: 1.26, -0.14
C#C/C=C\C#N.Oc1ccccc1 → N#C[C@H]1C=C=C[C@@H]2C=CC=C[C@@]21O: 1.87, 0.86
N#C/C=C\Cl.Oc1ccccc1 → O[C@]12C=CC=C[C@H]1[C@H](Cl)C=C=N2: 2.32, 2.06
C=CO.N#C/C=C/Oc1ccccc1 → N#C/C=C/O[C@@]12C=C[C@@H](C=C1)C[C@H]2O: 1.63, 0.14
C1=CCC=C1.N#C/C=C/Br → Br[C@H]1C=C=N[C@H]2CC=C[C@@H]12: 1.63, 0.66
C=COC.CC(=O)/C=C/C#N → CO[C@H]1C[C@@H](C#N)C=C(C)O1: 0.78, -1.31
C=CC=C.COC/C=C/C#N → COC/C=C/C1=NCC=CC1: 1.47, -0.94
C=P.N#C/C=C/CF → FCC1C=C=NCP1: 0.92, 0.22
N#C/C=C/CCl.Oc1ccccc1 → OC1=C[C@H]2[C@@H](CCl)C=C=N[C@H]2C=C1: 2.62, 2.22
C=CO.N#C/C=C/F → O[C@H]1CN=C=C[C@H]1F: 1.76, 0.76
C=CC#N.c1ccoc1 → C=CC1=N[C@H]2C=C[C@@H]1O2: 1.53, 0.54
C=CC#N.Nc1ccccc1 → NC1=CC=C[C@H]2N=C=CC[C@@H]12: 2.45, 2.09
C1=CCC=C1.N#C/C=C/C1CC1 → N#C[C@H]1[C@H](C2CC2)[C@@H]2C=C[C@H]1C2: 0.86, -1.15
CC/C=C\C#N.c1cc[nH]c1 → CC[C@H]1C=C=N[C@@H]2NC=C[C@H]12: 2.14, 1.70
C#C/C=C/C#N.C=CC=C → C=C[C@H]1CC=C=C[C@H]1C#N: 1.04, -0.53